Isomers by computed energy, kcal/mol (gas phase, no zero-point energy; best shapes found; ±0.6 kcal/mol)

CCC/C(=N/N)C(N)N < CC/C=C(\NN)C(N)N < CCC[C@]1(NN)N[C@H]1N < CC/C=C(\[NH2+]N)[C-](N)N
0, 11, 19, 66

---

N#CCc1cc(Cl)[nH]n1 ≈ N#CCc1cc(Cl)n[nH]1 < N#CCC1=CC(Cl)N=N1 < N=C1CC2=NNC(Cl)=C12
0, 0, 29, 43

---

NC(=O)c1cc[nH]n1 < NC(=O)c1ccn[nH]1 < N=C(O)c1cc[nH]n1 < NC(=O)C1=N[NH2+][C-]=C1
0, 1, 13, 74

---

COCc1cc(CC(C)=O)[nH]n1 ≈ COCc1cc(CC(C)=O)n[nH]1 < COCC1=NN2C(=C1)CC2(C)O
0, 0, 29

---

ClCc1cc[nH]n1 < ClCc1ccn[nH]1 < N=C=CC(=N)CCl < ClCC1C=CN=N1
0, 1, 25, 29

---

C=C(/C=C/Br)OC < C=C/C(=C\Br)OC < CO[C@]12C[C@H]1[C@H]2Br < COC1(CBr)C=C1
0, 3, 31, 35